Computed barriers and reaction energies (gas phase, electronic energies; relative to the pair in contact; products in contact; ±5 kJ/mol)

CC(=O)[O:2][C:1](=O)COC(F)(F)F.[O-][N+]([O-])=[CH2:3]>>CC([O-])=[O:2].O=[N+]([O-])[CH2:3][C:1](=O)COC(F)(F)F
broken C1–O2; formed C1–C3
barrier 9 kJ/mol, ΔE -76 kJ/mol